Calculated relative energies of isomers, kcal/mol (electronic energies, gas phase; best shapes found; machine-learned potential, ±0.6 kcal/mol)

| isomer | energy |
|---|---|
| CCSC(CCl)CC=O | 0.0 |
| ClCC1CCOCCS1 | 2.0 |
| C=CC(CCl)SCCO | 12.4 |
| C=COCCC(S)CCl | 15.3 |
| SCCOC/C=C\CCl | 21.1 |

| isomer | energy |
|---|---|
| C=C(N)BOC=C=C(C)Br | 0.0 |
| CC(Br)=C=COBCC=N | 3.9 |
| CC(Br)=C=COB1CC1N | 26.8 |

| isomer | energy |
|---|---|
| O=C=C/C(O)=C/C#CF | 0.0 |
| O=C=C/C(O)=C\C#CF | 2.2 |
| OC12C=C=C(F)OC1=C2 | 59.8 |

| isomer | energy |
|---|---|
| C[SiH2]C(=O)CCF | 0.0 |
| C[SiH2]/C(O)=C/CF | 4.2 |
| C/[SiH]=C(/O)CCF | 27.1 |
| C/[SiH]=C(\O)CCF | 27.1 |

| isomer | energy |
|---|---|
| CC(=O)[C@@H](F)[C@@H](O)Cl | 0.0 |
| C/C(O)=C(\F)C(O)Cl | 11.4 |
| C=C(O)[C@@H](F)[C@@H](O)Cl | 11.5 |

| isomer | energy |
|---|---|
| C=C(Br)C(C)=N | 0.0 |
| C=C/N=C(\C)Br | 5.4 |
| C=C=NC(C)Br | 12.4 |
| CC1(Br)CC1=N | 23.5 |
| C=C1NC1(C)Br | 26.8 |
| C=[C-]/[NH+]=C(\C)Br | 56.1 |

| isomer | energy |
|---|---|
| N/N=C1/NCC1=O | 0.0 |
| NNC1=NCC1=O | 0.4 |
| C=NC(=C=O)NN | 16.9 |
| N/N=C1\N2CC12O | 38.6 |
| [NH-]NC#[N+]CC=O | 45.2 |

| isomer | energy |
|---|---|
| C=C1N=CCCC1/N=C/CC | 0.0 |
| C=C1N=CCCC1N/C=C/C | 4.7 |
| C=C1N[C]CCC1N/C=C/C | 40.5 |

| isomer | energy |
|---|---|
| C=N/N=C/C(=C\N)CF | 0.0 |
| C=N/N=C\C(=C/N)CF | 6.3 |
| N/C=C(/CF)C1CN=N1 | 19.1 |
| C/N=N\C=C(\C=N)CF | 23.9 |
| N=C[C@@]1(CF)[C@H]2CNN21 | 42.1 |

| isomer | energy |
|---|---|
| CN(C=O)C(=O)C#N | 0.0 |
| COC(C#N)N=C=O | 17.4 |
| CO/C=N/C(=O)C#N | 18.9 |